Calculated relative energies of isomers, kJ/mol (electronic energies, gas phase; best shapes found; ±1.5 kJ/mol)

isomer,energy
C#CC1=C(C)CO[C]1,0
C#CC1[C]OC=C1C,45
C#CC1(C)[C]OC=C1,54
C=C=C1[C]O[C@H]2C[C@@H]12,62
C#CC1=[C-][O+]=CC1C,113
CC(C=O)C1=C2C=C21,164

---

isomer,energy
CCC1(CN)C=NC1,0
NCC1(CN)C=CC1,14
NC[C@]12CC[C@H]1NC2,40